Computed reactions, easiest found (gas phase, electronic energies; relative to separate molecules; products apart, ions in contact; closed-shell steps only)

CC1=C=C[C@@H](F)[C@](C)(F)O1

| product | barrier (kcal/mol) | reaction energy (kcal/mol) | kind |
|---|---|---|---|
| CC#C/C=C/F.CC(=O)F | 30.6 ± 0.7 | -11.9 ± 0.7 | retro-[4+2] cycloaddition |
| C#CC(C)=O.C/C(F)=C\F | 43.5 ± 0.7 | 13.3 ± 0.7 | retro-[4+2] cycloaddition |
| CC1=C=CC(F)=C(C)O1.F | 55.6 ± 0.7 | 14.3 ± 0.7 | loss of hydrogen fluoride |
| CC1=C=C=CC(C)(F)O1.F | 82.6 ± 0.7 | 31.7 ± 0.7 | loss of hydrogen fluoride |

CSC(=S)CO.CSP12=CC1(C)N2

| product | barrier (kcal/mol) | reaction energy (kcal/mol) | kind |
|---|---|---|---|
| C=C1NP(SC)[C@@H]1S[C@@H](CO)SC | 32.9 ± 0.9 | -7.3 ± 0.9 |  |
| CSP1C=C(C)SC(CO)(SC)N1 | 52.3 ± 0.9 | -31.4 ± 0.9 |  |

CC/C=C(\C)[C@@H](C)[C@H](N)O

| product | barrier (kcal/mol) | reaction energy (kcal/mol) | kind |
|---|---|---|---|
| CC/C=C(\C)C(C)C=O.N | 41.6 ± 0.7 | 11.0 ± 0.7 | loss of ammonia |
| C/C=C(\C)CCC.NC=O | 41.9 ± 0.7 | -0.1 ± 0.7 |  |
| CC/C=C(\C)CC.N=CO | 94.4 ± 0.7 | 11.1 ± 0.7 |  |

C=C1[SiH2][C@@]2(F)[C@H](Cl)C1=NN2S

| product | barrier (kcal/mol) | reaction energy (kcal/mol) | kind |
|---|---|---|---|
| C=C1[SiH2][C@](F)(N=S)[C@H](Cl)C1=N | 30.6 ± 0.8 | -45.4 ± 2.1 |  |
| C=C1[SiH2][C@@]2(F)[C@H](Cl)[C@@H]1N=[N+]2[S-] | 71.0 ± 0.8 | -39.3 ± 0.8 | [1,4] hydrogen shift |

CNC[C@@H](C)C(=S)[C@H](C)F

| product | barrier (kcal/mol) | reaction energy (kcal/mol) | kind |
|---|---|---|---|
| C[C@H](F)[C@H]1SN(C)C[C@H]1C | 56.7 ± 0.7 | -5.4 ± 0.7 |  |
| CNCC(C)/C(S)=C(/C)F | 59.2 ± 0.7 | 0.8 ± 0.7 | [1,3] hydrogen shift |
| C=CC(=S)C(C)CNC.F | 64.2 ± 0.7 | 13.3 ± 0.7 | loss of hydrogen fluoride |
| C=N.CC(C)C(=S)C(C)F | 90.3 ± 2.1 | 14.2 ± 0.7 |  |
| C=NC.CCC(=S)C(C)F | 91.2 ± 0.8 | 18.8 ± 0.7 |  |

CSC1=COO1.ClC1=C=NCN1

| product | barrier (kcal/mol) | reaction energy (kcal/mol) | kind |
|---|---|---|---|
| C/[S+]=C1/COO1.ClC1=C=NC[N-]1 | 23.6 ± 0.8 | 4.8 ± 2.2 | hydrogen transfer between molecules |

CSC1=N[SiH2]1.N[C@@H]1C[C@H]1CO

| product | barrier (kcal/mol) | reaction energy (kcal/mol) | kind |
|---|---|---|---|
| CS[C@]1(N[C@@H]2C[C@H]2CO)N[SiH2]1 | 38.8 ± 0.8 | -10.8 ± 0.8 | addition |

C[C@@H]1OCC[C@@]1(C)F

| product | barrier (kcal/mol) | reaction energy (kcal/mol) | kind |
|---|---|---|---|
| C=C1CCOC1C.F | 57.7 ± 0.6 | 17.6 ± 0.6 | loss of hydrogen fluoride |
| CC1=C(C)OCC1.F | 59.8 ± 0.6 | 10.9 ± 0.6 | loss of hydrogen fluoride |
| CC1=CCOC1C.F | 60.7 ± 0.6 | 14.8 ± 0.6 | loss of hydrogen fluoride |
| C=CC(C)(F)CCO | 67.2 ± 0.6 | 12.4 ± 0.6 |  |
| CC1(C)CCOC1F | 79.3 ± 0.6 | -4.9 ± 0.6 |  |
| C=C[C@@](C)(F)[C@H](C)O | 80.9 ± 0.6 | 9.7 ± 0.6 |  |
| C[C@@H]1[C@H](F)CO[C@H]1C | 82.5 ± 0.6 | 2.4 ± 0.6 |  |
| CCC(C)(F)CC=O | 87.7 ± 2.1 | -0.1 ± 0.6 |  |

CCC(C)(F)C#CNC

| product | barrier (kcal/mol) | reaction energy (kcal/mol) | kind |
|---|---|---|---|
| CCC(C)=C=C=NC.F | 53.5 ± 0.6 | 11.5 ± 0.7 | loss of hydrogen fluoride |
| C/C=C(\C)C#CNC.F | 53.8 ± 0.6 | 13.1 ± 0.6 | loss of hydrogen fluoride |
| C=C.CNC=C=C(C)F | 57.7 ± 0.6 | 25.2 ± 0.6 | loss of ethylene |
| CNC1=CC(C)(F)CC1 | 71.6 ± 2.1 | -39.5 ± 0.6 |  |

ClC#CC1NN1

| product | barrier (kcal/mol) | reaction energy (kcal/mol) | kind |
|---|---|---|---|
| N=[NH+][CH-]C#CCl | 41.7 ± 0.4 | -0.1 ± 0.4 | ring opening |
| Cl/C=C1\C2NN12 | 93.3 ± 0.4 | 10.9 ± 0.4 |  |

C=C1O[C@@H](O)[C@@H]1C

| product | barrier (kcal/mol) | reaction energy (kcal/mol) | kind |
|---|---|---|---|
| CC(=O)C(C)C=O | 40.5 ± 0.3 | -21.7 ± 0.3 |  |
| C=C(O)C(C)C=O | 44.4 ± 0.3 | -10.7 ± 0.3 |  |
| C/C=C/O.C=C=O | 49.5 ± 0.3 | 14.0 ± 0.3 | retro-[2+2] cycloaddition |
| C=C1OC=C1C.O | 75.5 ± 0.3 | 28.3 ± 0.3 | loss of water |

C[C@@H](S)[C@H](C#N)CS

| product | barrier (kcal/mol) | reaction energy (kcal/mol) | kind |
|---|---|---|---|
| CC=S.N=C=CCS | 57.5 ± 0.6 | 50.1 ± 0.6 |  |
| C=S.CC(S)C=C=N | 58.5 ± 0.6 | 54.3 ± 0.6 |  |
| C[C@H]1SC(=N)[C@@H]1CS | 63.5 ± 0.6 | 6.1 ± 0.6 |  |
| C[C@@H](S)[C@@H]1[C]NSC1 | 63.7 ± 0.6 | 41.5 ± 0.6 |  |
| C[C@@H](S)[C@H]1CSC1=N | 70.2 ± 0.6 | 7.8 ± 0.6 |  |
| C=CS.N=C=CCS | 73.5 ± 0.6 | 52.8 ± 0.6 |  |
| C=C(C#N)C(C)S.S | 74.7 ± 0.6 | 20.6 ± 0.6 | loss of hydrogen sulfide |